Calculated reactions (gas phase, no zero-point energy; products apart)

C[C@@]1(F)C[CH2:1][N:2]=[N:3][C@@:4]1(C)C#N>>C[C@@]1(F)C[CH2:1][C@@:4]1(C)C#N.[N:2]#[N:3]
broken C1–N2, N3–C4; formed C1–C4
Ea = 35 ± 2 kcal/mol, ΔE -42 ± 1 kcal/mol

C[C@@]1(F)C[CH2:1]N=N[C@@:2]1(C)[C:3]#N>>CC1(F)C[CH:1]=NN=[C:2]1C.N#[CH:3]
broken C1–H4, C2–C3; formed C3–H4
Ea = 56 ± 1 kcal/mol, ΔE 15 ± 1 kcal/mol

C[C@@]1(C#N)N=NC[CH2:3][C@@:1]1(C)[F:2]>>CC1(C#N)N=NC[CH:3]=[C:1]1C.[FH:2]
broken C1–F2, C3–H4; formed F2–H4
Ea = 60 ± 1 kcal/mol, ΔE 13 ± 1 kcal/mol

C[C@@]1(F)C[CH2:1]N=N[C@:2]1(C#N)[CH3:3]>>CC1(F)C[CH:1]=NN=[C:2]1C#N.[CH4:3]
broken C1–H4, C2–C3; formed C3–H4
Ea = 72 ± 1 kcal/mol, ΔE 16 ± 1 kcal/mol

C[C@@:3]1(C#[N:4])N=NCC[C@:2]1(F)[CH3:1]>>C[C:3](=C=[NH:4])/N=N\CC[C:2](F)=[CH2:1]
broken C1–H5, C2–C3; formed N4–H5
Ea = 74 ± 1 kcal/mol, ΔE 49 ± 1 kcal/mol

C[C@@]1(F)C[CH2:1]N=N[C@@]1(C)[C:2]#[N:3]>>C[C@@]1(F)C[C@@H:1]2N=N[C@@]1(C)[C:2]2=[NH:3]
broken C1–H4; formed C1–C2, N3–H4
Ea = 86 ± 1 kcal/mol, ΔE 2 ± 1 kcal/mol

* * *

CC1=[C:1]=C([SH:2])CCC1>>CC1=[CH:1]C(=[S:2])CCC1
broken S2–H3; formed C1–H3
Ea = 23 ± 1 kcal/mol, ΔE -47 ± 1 kcal/mol

C[C:1]1=C=C(S)[CH2:2][CH2:3][CH2:4]1>>C[C:1]#CC(S)=[CH2:2].[CH2:3]=[CH2:4]
broken C1–C4, C2–C3
Ea = 48 ± 1 kcal/mol, ΔE 22 ± 1 kcal/mol

CC1=C=[C:1](S)[CH2:2][CH2:3][CH2:4]1>>CC(C#[C:1]S)=[CH2:4].[CH2:2]=[CH2:3]
broken C1–C2, C3–C4
Ea = 52 ± 1 kcal/mol, ΔE 23 ± 1 kcal/mol